Calculated reactions and barriers (electronic energies, gas phase; products apart; closed-shell steps only; from a machine-learned potential)

reactant: C=C1[C@@H:1](C)C=N[C@@H:2]1[F:3]
product: C=C1[C:1](C)=CN=[CH:2]1.[FH:3]
bonds: broken C1-H4, C2-F3; formed F3-H4
reaction energy: 25 ± 2 kJ/mol
barrier: 237 ± 2 kJ/mol

reactant: C=C1[C@@H](F)N=[CH:2][C@@H:1]1C
product: C=C(C(F)[N+]#[C-:2])[CH2:1]C
bonds: broken C1-C2, C2-H3; formed C1-H3
reaction energy: 81 ± 2 kJ/mol
barrier: 330 ± 2 kJ/mol

reactant: F[C@H]1N=C[C@H]([CH3:3])[C:2]1=[CH2:1]
product: F[C@H]1N=C[C@H]2[C@:2]1([CH3:1])[CH2:3]2
bonds: broken C3-H4; formed C1-H4, C2-C3
reaction energy: 11 ± 2 kJ/mol
barrier: 353 ± 9 kJ/mol

reactant: C[C@H:2]1C=N[C@H](F)C1=[CH2:1]
product: C[C:2]1=C([CH3:1])C(F)N=C1
bonds: broken C2-H3; formed C1-H3
reaction energy: -26 ± 2 kJ/mol
barrier: 435 ± 9 kJ/mol